Lowest calculated barriers found (gas phase, no zero-point energy; reactants and products apart; closed-shell steps only)

Reactions of CCCc1c[nH]/c(=N/N)o1

| product | barrier (kcal/mol) | reaction energy (kcal/mol) | kind |
|---|---|---|---|
| CCCc1cnc(NN)o1 | 50.8 ± 0.7 | -10.6 ± 0.7 | [1,3] hydrogen shift |
| CCCC(=O)CN=C=NN | 68.4 ± 0.7 | 14.2 ± 0.7 |  |


Reactions of C=CC(C#CN)(CC)CCl

| product | barrier (kcal/mol) | reaction energy (kcal/mol) | kind |
|---|---|---|---|
| CC[C@@]1(CCl)C(=C=N)[C@H]1C | 47.6 ± 0.7 | -0.6 ± 0.7 |  |
| CC[C@@]1(CCl)C(=C=N)[C@@H]1C | 51.7 ± 0.7 | -0.7 ± 0.7 |  |
| C/C=C(\C#CN)CCl.C=C | 58.2 ± 0.7 | 20.8 ± 0.7 | loss of ethylene |
| C=C.C=CC(=C=CN)CCl | 58.4 ± 0.7 | 21.2 ± 0.7 | loss of ethylene |
| C#C.CCC(=C=CN)CCl | 68.2 ± 0.7 | 35.0 ± 0.7 | loss of acetylene |
| C=CC1(CCl)C=C(N)CC1 | 70.4 ± 2.1 | -36.2 ± 0.7 |  |


Reactions of CCN1S[C@@H]2C[C@H]1C(C)=C2C

| product | barrier (kcal/mol) | reaction energy (kcal/mol) | kind |
|---|---|---|---|
| C=C/C(C)=C(C)\C=[N+](/[S-])CC | 41.5 ± 0.8 | 20.0 ± 0.8 |  |
| CCN1S[C@]2(C)C=C[C@H]1[C@@H]2C | 81.7 ± 0.9 | 2.2 ± 0.8 |  |
| C=C=C(C)C1CCN(CC)S1 | 112.2 ± 0.8 | 27.5 ± 0.8 |  |


Reactions of C=C(C)/N=C/C.OCCCC=S

| product | barrier (kcal/mol) | reaction energy (kcal/mol) | kind |
|---|---|---|---|
| CC1=N[C@@H](C)[C@@H](CCCO)SC1 | 11.5 ± 0.8 | -40.1 ± 0.8 | [4+2] cycloaddition |
| C=C(C)N(CC)S/C=C/CCO | 29.6 ± 0.8 | -6.9 ± 0.8 | addition |
| C=CN(SCCCCO)C(=C)C | 35.1 ± 0.8 | -8.5 ± 0.8 | addition |
| C=C(C)NC(C)OCCCC=S | 40.6 ± 0.8 | -16.7 ± 0.8 | addition |
| CC(C)=N[C@@H](C)[C@@H](CO)CC=S | 56.6 ± 2.2 | -28.0 ± 0.8 | addition |


Reactions of O=NC12COC(=S)C1=C2F

| product | barrier (kcal/mol) | reaction energy (kcal/mol) | kind |
|---|---|---|---|
| O=NC1=C(F)C2=C(OC1)S2 | 10.9 ± 2.1 | -3.1 ± 0.7 | [1,5] shift of a group |
| C=O.O=NC1=C(F)C1=C=S | 54.0 ± 0.8 | 45.4 ± 0.7 | retro-[4+2] cycloaddition |


Reactions of CC(C)C(P)CCO

| product | barrier (kcal/mol) | reaction energy (kcal/mol) | kind |
|---|---|---|---|
| C=CC(P)C(C)C.O | 69.7 ± 0.6 | 9.7 ± 0.6 | loss of water |
| CCC.OCCC=P | 84.2 ± 0.6 | 21.1 ± 0.6 |  |
| CC(C)C=P.CCO | 86.9 ± 2.1 | 19.2 ± 0.6 | loss of ethanol |
| C=O.CC(C)C(C)P | 93.0 ± 0.6 | 17.2 ± 0.6 | loss of formaldehyde |


Reactions of [SiH3]C[Cl+][Al-]([Cl])([Cl])[Cl]

| product | barrier (kcal/mol) | reaction energy (kcal/mol) | kind |
|---|---|---|---|
| [SiH3][CH](Cl)[Al-]([Cl])([Cl])[ClH+] | 57.6 ± 0.5 | 41.7 ± 0.5 |  |
| [SiH3][CH2][Al-]([Cl])([Cl])[Cl+]Cl | 81.5 ± 0.5 | 64.4 ± 0.5 |  |


Reactions of C=C=C(C)ON.CC1(Br)C=C1F

| product | barrier (kcal/mol) | reaction energy (kcal/mol) | kind |
|---|---|---|---|
| C=C([C@@]1(F)C=C1C)[C@](C)(Br)ON | 18.1 ± 0.8 | -50.3 ± 0.8 |  |
| C#C[C@@](C)(ON)[C@@H]1[C@@H](F)[C@]1(C)Br | 32.3 ± 0.9 | -44.8 ± 0.9 | addition |